Lowest calculated barriers found (electronic energies, gas phase; products apart)

{
 "reactant": "O=C1SC[C@@]12C[C@@]2(O)F",
 "reactions_kcal_mol": [
  {
   "product": "O=C(F)CC1=C(O)SC1",
   "reaction_energy": -13.2,
   "barrier": 43.6,
   "error": 2.1
  },
  {
   "product": "O=C(F)CC1CSC1=O",
   "reaction_energy": -32.2,
   "barrier": 45.4,
   "error": 0.6
  },
  {
   "product": "F.O=C1CC12CSC2=O",
   "reaction_energy": 18.9,
   "barrier": 52.9,
   "error": 0.6,
   "type": "loss of hydrogen fluoride"
  },
  {
   "product": "C=C1CC1(O)F.O=C=S",
   "reaction_energy": 14.1,
   "barrier": 60.2,
   "error": 0.7,
   "type": "retro-[2+2] cycloaddition"
  },
  {
   "product": "CC1(C(=O)F)CSC1=O",
   "reaction_energy": -31.4,
   "barrier": 68.2,
   "error": 0.6
  },
  {
   "product": "O=C[C@@]1(C=S)C[C@@]1(O)F",
   "reaction_energy": 15.9,
   "barrier": 81.8,
   "error": 0.6
  }
 ]
}


{
 "reactant": "N[C@@H](O)S[C@H](O)Cl",
 "reactions_kcal_mol": [
  {
   "product": "Cl.NC=O.OC=S",
   "reaction_energy": 4.0,
   "barrier": 14.8,
   "error": 0.5
  },
  {
   "product": "Cl.NC(O)SC=O",
   "reaction_energy": 0.9,
   "barrier": 21.5,
   "error": 0.5,
   "type": "loss of hydrogen chloride"
  },
  {
   "product": "NC=O.OC(S)Cl",
   "reaction_energy": 0.5,
   "barrier": 26.9,
   "error": 0.5
  },
  {
   "product": "N.O=CSC(O)Cl",
   "reaction_energy": 7.7,
   "barrier": 41.3,
   "error": 0.5,
   "type": "loss of ammonia"
  },
  {
   "product": "NC(O)S.O=CCl",
   "reaction_energy": 10.3,
   "barrier": 49.6,
   "error": 0.5
  }
 ]
}